Computed reactions, easiest found (gas phase, electronic energies; products apart, ions in contact; from a machine-learned potential)

Reactant: CCC(C)=C(O)O
Product: CCC(C)=C=O.O
Barrier: 47.2 ± 0.3 kcal/mol
Reaction energy: 12.0 ± 0.3 kcal/mol

Reactant: CCC(C)=C(O)O
Product: CCC(C)C(=O)O
Barrier: 51.7 ± 0.3 kcal/mol
Reaction energy: -26.6 ± 0.3 kcal/mol

Reactant: CCC(C)=C(O)O
Product: C.C=C(C)C(=O)O
Barrier: 58.1 ± 0.3 kcal/mol
Reaction energy: -7.6 ± 0.3 kcal/mol


Reactant: C=CCC([O-])C(F)F
Product: C=[C-]CC(O)C(F)F
Barrier: 24.2 ± 0.6 kcal/mol
Reaction energy: 22.7 ± 0.6 kcal/mol

Reactant: C=CCC([O-])C(F)F
Product: FC(F)C1C[CH-]CO1
Barrier: 25.4 ± 0.6 kcal/mol
Reaction energy: 24.5 ± 0.6 kcal/mol

Reactant: C=CCC([O-])C(F)F
Product: C=CCC(O)[C-](F)F
Barrier: 37.7 ± 0.6 kcal/mol
Reaction energy: 23.6 ± 0.6 kcal/mol

Reactant: C=CCC([O-])C(F)F
Product: C=CC.[O-]C=C(F)F
Barrier: 39.4 ± 0.6 kcal/mol
Reaction energy: 20.3 ± 0.6 kcal/mol

Reactant: C=CCC([O-])C(F)F
Product: C=C[CH-]C(O)C(F)F
Barrier: 39.8 ± 0.6 kcal/mol
Reaction energy: 10.2 ± 0.6 kcal/mol

Reactant: C=CCC([O-])C(F)F
Product: C=CC(F)F.C=C[O-]
Barrier: 50.8 ± 0.6 kcal/mol
Reaction energy: 5.4 ± 0.6 kcal/mol